Isomers by computed energy, kcal/mol (electronic energies, gas phase; best shapes found; machine-learned potential, ±0.6 kcal/mol)

C=C1C(=O)OC(S)=C1O  0
O=C(O)C1=C(O)C(=S)C1  2
C=C(C(=O)O)C(O)=C=S  14
C=C1C(=O)OC1(O)C=S  15
C/C(C(=O)O)=C(\[O-])C#[S+]  28
C=C1C(=O)C(=S)C1(O)O  32
OC1=C2CC2(O)OC1=S  55